[R]C#C with hydrogen fluoride (addition): calculated barriers against R (electronic energies, gas phase; relative to separate molecules; lowest routes found; from a machine-learned potential, ±0.5 kcal/mol)

R = cyclopropyl: C#CC1CC1.F → F/C=C/C1CC1

| R | barrier (kcal/mol) | reaction energy (kcal/mol) |
|---|---|---|
| dimethylphosphino | 50 | -23 |
| hydroxymethyl | 51 | -26 |
| 4-aminophenyl | 52 | -23 |
| hydroxy | 52 | -29 |
| isopropenyl | 52 | -26 |
| cyclopropyl | 52 | -24 |
| H | 51 | -27 |
| methoxymethyl | 52 | -25 |
| propargyl | 52 | -26 |
| allyl | 53 | -24 |
| methyl | 53 | -23 |
| carboxy | 51 | -32 |
| difluoromethyl | 51 | -30 |
| fluoromethyl | 51 | -27 |